Isomers by computed energy, kcal/mol (electronic energies, gas phase; best shapes found; ±0.5 kcal/mol)

CCOC(=S)C(S)Cl  0
CCO/C(=C\Cl)SS  10
CCOC(CCl)=S=S  11

---

BCCC(=C)/C=C/O  0
BCC(C=C)/C=C/O  7
BCC1(/C=C/O)CC1  11
OCC1BCC12CC2  14

---

CC(=O)/C=C/CC1CC1  0
O=CC/C=C/CC1CC1  9
C(=C\C1CO1)/CC1CC1  30
OCC=C=CCC1CC1  32

---

Cc1ccc(C(C)(C)C)o1  0
CC#CCC(=O)C(C)(C)C  32
CC#C/C=C(\O)C(C)(C)C  33
CC1=C=CC(C(C)(C)C)O1  67